Lowest calculated barriers found (gas phase, electronic energies; products apart; closed-shell steps only)

C=C[C@@H](C)C[C@@H](C=C)SC

| product | reaction energy (kcal/mol) | barrier (kcal/mol) |
|---|---|---|
| C=CC(C)C/C=C/C.C=S | 26 ± 1 | 43 ± 1 |
| CS[C@H]1CC(C)=CC[C@H]1C | -25 ± 1 | 54 ± 1 |
| C=C[C@H]1CCC[C@@H](SC)C1 | -21 ± 1 | 104 ± 1 |

CN=C=C/C(CS)=N\C(C)C

| product | reaction energy (kcal/mol) | barrier (kcal/mol) |
|---|---|---|
| C/C=N/C(=C\C(C)=N\C)CS | -7 ± 1 | 58 ± 1 |

N#CCCCC(Br)C(F)F

| product | reaction energy (kcal/mol) | barrier (kcal/mol) |
|---|---|---|
| Br.N#CCC/C=C\C(F)F | 23 ± 1 | 65 ± 1 |
| C=C=N.C=CC(Br)C(F)F | 52 ± 1 | 72 ± 1 |
| F.N#CCCC/C(Br)=C/F | 22 ± 1 | 76 ± 1 |
| N#CCCC(CBr)C(F)F | 0 ± 1 | 79 ± 1 |
| N#CCCCCC(F)(F)Br | 1 ± 1 | 80 ± 1 |
| N=C1CCCC1(Br)C(F)F | 2 ± 1 | 93 ± 1 |
| N=C=CCCC(Br)C(F)F | 27 ± 1 | 93 ± 1 |

FCCCC(F)Br

| product | reaction energy (kcal/mol) | barrier (kcal/mol) |
|---|---|---|
| Br.F/C=C/CCF | 22 ± 1 | 55 ± 1 |
| Br.F/C=C\CCF | 22 ± 1 | 56 ± 1 |
| C=CCC(F)Br.F | 13 ± 1 | 64 ± 1 |
| F.FCC/C=C/Br | 15 ± 1 | 68 ± 1 |
| F.FCC/C=C\Br | 15 ± 1 | 68 ± 1 |
| FCCC(F)CBr | -1 ± 1 | 80 ± 1 |
| F.FC1(Br)CCC1 | 13 ± 1 | 95 ± 1 |

FC(F)(F)CCC(Br)OC(F)(F)F

| product | reaction energy (kcal/mol) | barrier (kcal/mol) |
|---|---|---|
| Br.FC(F)(F)C/C=C\OC(F)(F)F | 20 ± 1 | 54 ± 1 |
| FC(F)(F)C/C=C\Br.OC(F)(F)F | 15 ± 1 | 66 ± 1 |
| FC(F)(F)C/C=C/Br.OC(F)(F)F | 16 ± 1 | 68 ± 1 |
| F.FC(F)=CCC(Br)OC(F)(F)F | 32 ± 1 | 76 ± 1 |
| FC(CCC(F)(F)Br)OC(F)(F)F | 8 ± 1 | 82 ± 1 |
| FC(F)(F)Br.O=CCCC(F)(F)F | 23 ± 1 | 88 ± 1 |
| FCC(F)(F)CC(Br)OC(F)(F)F | 16 ± 1 | 116 ± 1 |

C=C[C@@H](CCO)C[C@H](C)C=C

| product | reaction energy (kcal/mol) | barrier (kcal/mol) |
|---|---|---|
| C=C[C@@H](C)C[C@H](C)C=C.C=O | 19 ± 1 | 94 ± 1 |

CCC(Br)C(N)=O

| product | reaction energy (kcal/mol) | barrier (kcal/mol) |
|---|---|---|
| CCC(Br)C(=N)O | 12 ± 1 | 47 ± 1 |
| Br.C/C=C\C(N)=O | 20 ± 1 | 53 ± 1 |
| Br.C/C=C/C(N)=O | 19 ± 1 | 53 ± 1 |
| CC(Br)CC(N)=O | -2 ± 1 | 61 ± 1 |
| CC(CBr)C(N)=O | 0 ± 1 | 65 ± 1 |
| CC/C(Br)=C(/N)O | 24 ± 1 | 66 ± 1 |
| C=C.N/C(O)=C\Br | 52 ± 1 | 69 ± 1 |
| CCCBr.N=C=O | 16 ± 1 | 87 ± 1 |
| N[C@@]1(O)CC[C@H]1Br | 27 ± 1 | 88 ± 1 |

CC1CC2=CN2C1

| product | reaction energy (kcal/mol) | barrier (kcal/mol) |
|---|---|---|
| C=C1C=N1.C=CC | 4 ± 1 | 36 ± 1 |
| CC1[CH-][N+]2=C(C1)C2 | 7 ± 1 | 42 ± 1 |
| CC1C=C=CNC1 | -26 ± 1 | 54 ± 2 |
| CC1CC=C=NC1 | -31 ± 1 | 59 ± 2 |

CCC(Br)[Si](C)(C)C

| product | reaction energy (kcal/mol) | barrier (kcal/mol) |
|---|---|---|
| Br.C/C=C/[Si](C)(C)C | 20 ± 1 | 51 ± 1 |
| CCC(C)[Si](C)(C)Br | -26 ± 1 | 52 ± 1 |
| Br.C/C=C\[Si](C)(C)C | 22 ± 1 | 53 ± 1 |
| C.CCC(Br)=[Si](C)C | 51 ± 1 | 93 ± 1 |
| C=[Si](C)C.CCCBr | 53 ± 1 | 95 ± 1 |
| C/C=C/Br.C[SiH](C)C | 34 ± 1 | 95 ± 1 |

[BH3-]/[NH+]=C/c1cccs1

| product | reaction energy (kcal/mol) | barrier (kcal/mol) |
|---|---|---|
| BNCc1cccs1 | -26 ± 1 | 27 ± 1 |
| BN/C=C1\CC=CS1 | -11 ± 1 | 74 ± 1 |
| [BH3-]/[NH+]=C/C(=S)C=C=C | 50 ± 1 | 107 ± 1 |

COC(=O)CCC(Br)CC(C)=O

| product | reaction energy (kcal/mol) | barrier (kcal/mol) |
|---|---|---|
| COC(=O)CCC(CBr)C(C)=O | 4 ± 1 | 69 ± 1 |
| C.COC(=O)CCC(Br)C=C=O | 28 ± 1 | 91 ± 1 |
| C=C=O.COC(=O)CCC(C)Br | 29 ± 1 | 92 ± 1 |

C=C(C)CCCBr

| product | reaction energy (kcal/mol) | barrier (kcal/mol) |
|---|---|---|
| Br.C=CCC(=C)C | 22 ± 1 | 59 ± 1 |
| C=C(C)C.C=CBr | 27 ± 1 | 59 ± 1 |
| C=C.C=C(C)CBr | 26 ± 1 | 67 ± 2 |
| Br.CC1=CCCC1 | 3 ± 1 | 70 ± 1 |
| CC1(C)CCC1Br | 1 ± 1 | 71 ± 2 |
| Br.C=C1CCCC1 | 7 ± 1 | 74 ± 1 |